Calculated start, saddle point and product (gas phase, no zero-point energy; ±2 kJ/mol)

O=P(O)(O)CCCl → O=P([O-])([OH2+])CCCl ([1,3] hydrogen shift)

Start (Å)
C 0.66 0.31 -0.55
P -0.37 0.35 0.92
O -0.21 -0.81 1.78
O -1.86 0.63 0.45
O 0.02 1.76 1.52
C 0.69 -1.06 -1.19
Cl -0.91 -1.53 -1.84
H 1.67 0.56 -0.22
H 0.34 1.08 -1.26
H -2.31 -0.18 0.19
H -0.28 1.88 2.42
H 1.38 -1.09 -2.03
H 0.95 -1.82 -0.46

Saddle point (Å), 185 kJ/mol above the start
C 0.81 0.28 -0.51
P -0.05 0.26 1.06
O -0.10 -1.06 1.69
O -1.70 0.81 0.64
O 0.06 1.59 1.78
C 0.71 -1.02 -1.28
Cl -0.95 -1.28 -1.88
H 1.86 0.45 -0.25
H 0.48 1.13 -1.09
H -2.39 0.22 0.99
H -1.25 1.58 1.37
H 1.35 -1.01 -2.15
H 0.94 -1.87 -0.65

Product (Å), 130 kJ/mol from the start
C 0.90 0.28 -0.46
P 0.19 0.40 1.19
O -0.10 -0.92 1.75
O -1.64 0.90 0.54
O 0.48 1.66 1.86
C 0.62 -1.03 -1.17
Cl -1.09 -1.17 -1.67
H 1.98 0.37 -0.31
H 0.59 1.14 -1.05
H -2.13 0.09 0.35
H -2.05 1.35 1.29
H 1.20 -1.11 -2.08
H 0.82 -1.87 -0.52

Changing bonds at start, saddle and product (Å; atoms numbered as listed): O5–H11 0.96, 1.36, 2.61; O4–H11 2.82, 1.16, 0.97